Lowest calculated barriers found (electronic energies, gas phase; products apart; machine-learned potential)

From CC1OCC(=S)S1
1. CC=O.S=C1CS1; energy change +1.40 ± 0.02 eV; barrier 2.12 ± 0.02 eV
2. C=COCC(=S)S; energy change +0.96 ± 0.02 eV; barrier 2.60 ± 0.02 eV
3. CC1OC=C(S)S1; energy change +0.42 ± 0.02 eV; barrier 2.77 ± 0.02 eV
4. CC(=S)OCC=S; energy change +0.62 ± 0.02 eV; barrier 2.99 ± 0.02 eV
5. C=C(S)SC(C)=O; energy change +0.07 ± 0.02 eV; barrier 3.17 ± 0.02 eV
6. C=CSC(=S)CO; energy change +0.64 ± 0.02 eV; barrier 3.19 ± 0.02 eV
7. C[CH-][S+]1SC12CO2; energy change +2.64 ± 0.02 eV; barrier 3.32 ± 0.02 eV
8. CC(S)OC=C=S; energy change +1.53 ± 0.02 eV; barrier 3.37 ± 0.02 eV
From C=C1C2=C(C)CC1OC2
1. C=C(C)C(=C)C(=C)C=O; energy change -2.25 ± 0.02 eV; barrier 0.97 ± 0.02 eV
2. C=C1CC2OCC1=C2C; energy change +0.95 ± 0.09 eV; barrier 2.51 ± 0.09 eV
From CCN(CC)CN
1. C=N.CCNCC; energy change +0.79 ± 0.02 eV; barrier 2.34 ± 0.02 eV
2. C=C.CCNCN; energy change +0.88 ± 0.02 eV; barrier 2.92 ± 0.02 eV
3. C.C=N.C=NCC; energy change +1.49 ± 0.02 eV; barrier 3.81 ± 0.02 eV